Lowest calculated barriers found (gas phase, no zero-point energy; reactants and products apart; closed-shell steps only)

From N[C@@H]1C(=O)ON(O)[C@H]1P
→ N[C@H](C(=O)O)[C@H](P)N=O: activation energy 43.8 ± 0.6 kcal/mol, reaction energy -14.8 ± 0.6 kcal/mol
→ NC(C(=O)O)/C(P)=N/O: activation energy 46.1 ± 2.1 kcal/mol, reaction energy -33.1 ± 0.6 kcal/mol
→ NC1C(=O)ON=C1P.O: activation energy 55.8 ± 0.6 kcal/mol, reaction energy -24.2 ± 0.6 kcal/mol  (loss of water)

---

From C=CC[C@@H](NO)[C@@H]1CCP1O
→ C=CCC(=N)C1CCP1O.O: activation energy 61.5 ± 0.8 kcal/mol, reaction energy -30.9 ± 0.8 kcal/mol  (loss of water)
→ C=CC[C@@H](NO)[C@H](CC)P=O: activation energy 61.9 ± 0.8 kcal/mol, reaction energy -1.4 ± 0.8 kcal/mol
→ C=CC[C@@H](NO)[C@H](C=C)PO: activation energy 62.3 ± 1.0 kcal/mol, reaction energy 13.3 ± 0.8 kcal/mol
→ ON[C@@H]1CCCOP2CC[C@@H]12: activation energy 66.7 ± 0.8 kcal/mol, reaction energy -5.5 ± 0.8 kcal/mol

---

From CC(=S)/N=C\Cl.COC(O)Cl
→ CO[C@@H](Cl)O[C@H](Cl)/N=C(/C)S: activation energy 22.6 ± 0.8 kcal/mol, reaction energy -10.0 ± 0.8 kcal/mol  (addition)
→ C/C(S)=N/[C@@H](Cl)CO[C@H](O)Cl: activation energy 47.0 ± 0.8 kcal/mol, reaction energy -18.3 ± 0.8 kcal/mol  (addition)
→ COC(Cl)OS/C(C)=N\CCl: activation energy 69.9 ± 2.1 kcal/mol, reaction energy 4.8 ± 0.8 kcal/mol  (addition)

---

From C=C1C[C@@H](O)NC[C@@H]1S
→ C=C1CC=NCC1S.O: activation energy 53.7 ± 0.6 kcal/mol, reaction energy 11.8 ± 0.6 kcal/mol  (loss of water)
→ C=C1C[C@@H](O)N[C@@H]2S[C@H]12.[H][H]: activation energy 65.0 ± 0.6 kcal/mol, reaction energy 30.8 ± 0.6 kcal/mol  (loss of hydrogen)
→ C=C(C=S)CC(O)NC: activation energy 74.8 ± 0.6 kcal/mol, reaction energy 19.2 ± 0.6 kcal/mol

---

From CC(C)N=C=N.FCC#CBr
→ CC(C)=NC(=N)/C(=C/Br)CF: activation energy 32.1 ± 0.8 kcal/mol, reaction energy -50.0 ± 0.8 kcal/mol  (addition)
→ CC(C)N(C#N)/C(Br)=C/CF: activation energy 33.8 ± 0.8 kcal/mol, reaction energy -43.9 ± 0.8 kcal/mol  (addition)
→ CC(C)NC(=N)C(Br)=C=CF: activation energy 37.0 ± 0.8 kcal/mol, reaction energy -29.4 ± 0.8 kcal/mol  (addition)
→ CC(C)N(C=N)C(Br)=C=CF: activation energy 43.6 ± 0.8 kcal/mol, reaction energy -21.2 ± 0.8 kcal/mol  (addition)

---

From C=NNPNC.N#CN=N
→ C=NNP(NC)N(N)C#N: activation energy 21.4 ± 0.7 kcal/mol, reaction energy -39.9 ± 0.7 kcal/mol  (addition)
→ CNPNNC/N=N\C#N: activation energy 42.5 ± 0.7 kcal/mol, reaction energy -11.6 ± 0.7 kcal/mol  (addition)

---

From C/C(N)=N/C(C)=C(/C)C=O
→ CC(=N)/N=C(/C)C(C)C=O: activation energy 32.4 ± 0.7 kcal/mol, reaction energy 7.8 ± 0.7 kcal/mol  ([1,5] hydrogen shift)

---

From C=CCPC=C
→ C=CCCC=P: activation energy 33.2 ± 0.4 kcal/mol, reaction energy 1.4 ± 0.4 kcal/mol  ([3,3] sigmatropic shift)
→ C1=PCCCC1: activation energy 48.3 ± 0.4 kcal/mol, reaction energy -23.4 ± 0.4 kcal/mol
→ C=CCP1CC1: activation energy 50.6 ± 2.0 kcal/mol, reaction energy -4.7 ± 0.4 kcal/mol
→ C=CP1CC1C: activation energy 51.6 ± 2.0 kcal/mol, reaction energy -6.3 ± 0.4 kcal/mol
→ C=CC/P=C/C: activation energy 58.0 ± 0.4 kcal/mol, reaction energy -2.9 ± 0.4 kcal/mol  ([1,3] hydrogen shift)
→ C=C=C.CC=P: activation energy 60.9 ± 0.4 kcal/mol, reaction energy 35.1 ± 0.4 kcal/mol
→ C1=CPCCC1: activation energy 63.1 ± 0.4 kcal/mol, reaction energy -22.9 ± 0.4 kcal/mol